Calculated start, saddle point and product (electronic energies, gas phase; from a machine-learned potential, ±0.5 kcal/mol)

CC(=O)N[C@H]1C[C@H]1C(C)=O → CC(=O)/N=C/C/C=C(/C)O

Reactant (Å):
C 0.8 1.3 1.6
C 1.4 0.5 0.5
C 0.1 1.3 0.3
C 1.3 -1.0 0.5
C 2.3 -1.7 -0.3
O 0.5 -1.5 1.1
N -1.1 0.6 0.2
C -1.8 0.6 -1.0
C -3.0 -0.3 -1.1
O -1.5 1.4 -1.9
H 1.3 2.2 1.9
H 0.4 0.7 2.4
H 2.3 0.9 -0.0
H 0.2 2.2 -0.3
H 2.2 -2.8 -0.2
H 2.3 -1.4 -1.4
H 3.4 -1.5 0.0
H -1.3 -0.2 0.8
H -3.4 -0.2 -2.1
H -3.7 -0.0 -0.3
H -2.7 -1.3 -0.9

Transition state (Å), 20.4 kcal/mol above it:
C 0.5 1.6 1.4
C 1.5 0.7 0.7
C -0.4 1.5 0.3
C 1.3 -0.6 0.5
C 2.4 -1.5 -0.1
O 0.2 -1.2 0.9
N -1.2 0.6 0.2
C -1.9 0.4 -1.1
C -2.7 -0.9 -1.2
O -2.0 1.3 -1.9
H 0.9 2.6 1.7
H 0.1 1.1 2.3
H 2.4 1.2 0.3
H -0.2 2.2 -0.5
H 2.6 -2.3 0.5
H 3.3 -0.9 -0.3
H 1.9 -1.9 -1.0
H -0.7 -0.4 0.7
H -3.0 -1.0 -2.2
H -2.0 -1.7 -0.9
H -3.5 -0.9 -0.5

Product (Å), at 7.7 kcal/mol:
C 0.6 1.5 1.1
C 1.7 0.6 0.7
C -0.4 1.6 -0.0
C 1.5 -0.8 0.7
C 2.5 -1.8 0.4
O 0.3 -1.4 1.0
N -1.4 0.7 0.0
C -2.3 0.8 -1.1
C -2.8 -0.6 -1.5
O -2.7 1.8 -1.6
H 1.0 2.5 1.2
H 0.1 1.3 2.0
H 2.7 0.9 0.5
H -0.3 2.2 -0.9
H 2.6 -2.5 1.2
H 3.5 -1.3 0.3
H 2.3 -2.3 -0.5
H -0.5 -0.7 0.9
H -3.4 -0.5 -2.4
H -2.0 -1.2 -1.6
H -3.4 -1.0 -0.7

Bond lengths, start to saddle to product (Å; atoms in order): C2-C3 1.54, 2.11, 2.44; N7-H18 1.01, 1.20, 1.93; O6-H18 2.20, 1.27, 0.97


CCN → C=C.N (loss of ammonia)

Reactant (Å):
C -0.3 0.2 -0.4
C 1.1 0.3 0.2
N -1.2 -0.7 0.4
H -0.2 -0.2 -1.4
H -0.8 1.1 -0.5
H 1.2 -0.3 1.1
H 1.9 -0.1 -0.5
H 1.3 1.3 0.4
H -2.0 -0.2 0.7
H -1.5 -1.5 -0.1

Transition state (Å), 67.0 kcal/mol above it:
C -0.2 0.3 -0.6
C 1.2 0.4 0.1
N -0.9 -0.7 0.5
H -0.2 -0.2 -1.5
H -0.8 1.2 -0.6
H 0.1 -0.6 1.0
H 2.0 -0.0 -0.5
H 1.4 1.4 0.4
H -1.7 -0.2 0.9
H -1.2 -1.6 0.1

Product (Å), at 10.1 kcal/mol:
C 0.4 0.8 -1.0
C 1.5 0.9 -0.4
N -1.7 -1.2 0.8
H 0.1 0.0 -1.8
H -0.4 1.5 -0.8
H -0.8 -0.8 0.7
H 2.3 0.1 -0.6
H 1.8 1.6 0.3
H -2.1 -0.9 1.7
H -1.5 -2.2 0.9

Changing bonds at start, saddle and product (Å; atoms numbered as listed): C1-N3 1.47, 1.57, 3.43; C2-H6 1.09, 1.73, 3.05; N3-H6 2.47, 1.15, 1.01


N[C@H](CCl)[C@H]1CO1 → C1N[C@H]1[C@H]1CO1.Cl (loss of hydrogen chloride)

Reactant (Å):
C -0.5 0.4 -0.3
C 0.2 1.4 0.5
N 0.0 0.3 -1.6
C -0.5 -1.0 0.4
C 0.8 -1.6 0.6
O 0.0 -1.1 1.7
Cl -0.7 2.1 1.8
H -1.6 0.7 -0.3
H 0.5 2.3 -0.2
H 1.2 1.0 0.9
H -0.3 1.0 -2.2
H -0.2 -0.6 -2.1
H -1.4 -1.6 0.2
H 1.7 -1.1 0.4
H 0.8 -2.7 0.6

Transition state (Å), 53.4 kcal/mol above it:
C -0.7 0.4 -0.2
C 0.4 1.3 -0.0
N 0.3 0.5 -1.4
C -0.7 -1.0 0.4
C 0.5 -1.8 0.5
O -0.0 -1.2 1.7
Cl -0.9 2.3 2.0
H -1.6 0.8 -0.4
H 0.3 2.3 -0.1
H 1.3 0.9 0.5
H -0.0 1.0 -2.2
H 0.8 -0.3 -1.6
H -1.6 -1.5 0.3
H 1.5 -1.4 0.2
H 0.5 -2.9 0.5

Product (Å), at 18.5 kcal/mol:
C -0.5 0.3 0.3
C 0.7 1.1 -0.0
N -0.1 0.5 -1.1
C -0.5 -1.1 0.8
C 0.8 -1.9 0.9
O 0.2 -1.3 2.0
Cl -1.7 2.8 -2.1
H -1.4 0.8 0.5
H 0.6 2.1 0.1
H 1.6 0.6 0.2
H -1.0 1.8 -1.8
H 0.3 -0.3 -1.5
H -1.4 -1.7 0.7
H 1.7 -1.4 0.6
H 0.7 -3.0 0.8

Bond lengths, start to saddle to product (Å; atoms in order): C2-Cl7 1.78, 2.66, 3.66; N3-H11 1.01, 1.01, 1.68; C2-N3 2.41, 1.60, 1.47; Cl7-H11 4.24, 4.51, 1.33